Calculated reactions, lowest barriers found (gas phase, no zero-point energy; reactants and products apart; closed-shell steps only; machine-learned potential)

{"reactant": "CC(S)C=C=O.N/C(Br)=C(/O)Cl", "reactions_kcal_mol": [{"product": "C[C@H](S)CC(=O)[C@](N)(Br)C(=O)Cl", "reaction_energy": -47, "barrier": 18, "error": 1, "type": "addition"}, {"product": "CC(S)CC(=O)O/C(Cl)=C(/N)Br", "reaction_energy": -37, "barrier": 31, "error": 1, "type": "addition"}, {"product": "C[C@H](S)C#CO[C@@](N)(Br)[C@H](O)Cl", "reaction_energy": 8, "barrier": 44, "error": 1, "type": "addition"}]}

* * *

{"reactant": "C[C@H]1C[C@]1(C)C[C@@H](N)ON", "reactions_kcal_mol": [{"product": "C[C@H]1C[C@]1(C)CC=N.NO", "reaction_energy": 18, "barrier": 52, "error": 1}, {"product": "C[C@H]1C[C@]1(C)/C=C/ON.N", "reaction_energy": 21, "barrier": 76, "error": 1, "type": "loss of ammonia"}, {"product": "C[C@H]1C[C@H](C)N[C@@H](ON)C1", "reaction_energy": -19, "barrier": 91, "error": 1}]}

* * *

{"reactant": "CC(=O)C(=S)C1CN1", "reactions_kcal_mol": [{"product": "C=[NH+]/C=C(/[S-])C(C)=O", "reaction_energy": -2, "barrier": 37, "error": 2, "type": "ring opening"}, {"product": "C=N/C=C(\\S)C(C)=O", "reaction_energy": -10, "barrier": 46, "error": 2}, {"product": "CC(=O)[C@]1(S)[C@@H]2CN21", "reaction_energy": 23, "barrier": 55, "error": 1}, {"product": "C[C@]1(O)C(=S)[C@@H]2CN21", "reaction_energy": 17, "barrier": 63, "error": 1}]}

* * *

{"reactant": "CC/N=C(/CC)C(F)CF", "reactions_kcal_mol": [{"product": "C/C=N\\C(=C\\CF)CC.F", "reaction_energy": 8, "barrier": 73, "error": 1, "type": "loss of hydrogen fluoride"}, {"product": "C/C=N/C(=C\\F)CC.CF", "reaction_energy": 21, "barrier": 86, "error": 1, "type": "loss of fluoromethane"}, {"product": "C/C=N/C(=C\\CF)CC.F", "reaction_energy": 5, "barrier": 87, "error": 2, "type": "loss of hydrogen fluoride"}, {"product": "CC.CCC#N.F/C=C/F", "reaction_energy": 27, "barrier": 94, "error": 2}]}